Calculated reactions and barriers (electronic energies, gas phase; products apart; closed-shell steps only; ±0.6 kcal/mol)

OC[C@@H](O)[C@](CCl)([CH3:1])[NH2:2]>>OC[C@@H](O)[C@](CCl)([CH2-:1])[NH3+:2]
broken C1–H3; formed N2–H3
Ea = 73.4 kcal/mol   energy change 65.8 kcal/mol

C[C@@](N)(CCl)[C@H:1](O)[CH2:2][OH:3]>>CC(N)(CCl)[C:1](O)=[CH2:2].[OH2:3]
broken C1–H4, C2–O3; formed O3–H4
Ea = 79.4 kcal/mol   energy change 9.2 kcal/mol

C[C@@:1](N)(CCl)[C@@H:2](CO)[OH:3]>>C[CH:1](N)CCl.OC[CH:2]=[O:3]
broken C1–C2, O3–H4; formed C1–H4
Ea = 96.2 kcal/mol   energy change 19.9 kcal/mol

C[C@@](N)(CCl)[C@H:1]([OH:2])[CH2:3]O>>CC(N)(CCl)[CH:1]=[O:2].O[CH3:3]
broken C1–C3, O2–H4; formed C3–H4
Ea = 100.4 kcal/mol   energy change 21.3 kcal/mol

C[C@:1]([C@@H](O)CO)([NH2:2])[CH2:3]Cl>>C[C:1](C(O)CO)=[NH:2].Cl[CH3:3]
broken C1–C3, N2–H4; formed C3–H4
Ea = 102.6 kcal/mol   energy change 18.8 kcal/mol